Easiest reactions found, calculated (gas phase, no zero-point energy; reactants and products apart; closed-shell steps only; from a machine-learned potential)

reaction, reaction energy, barrier (kcal/mol)
[N-]=[N+]=NC(=O)C1CCCO1 -> C1COC(c2nnno2)C1 | 13.6 ± 0.7 | 18.1 ± 0.7
[N-]=[N+]=NC(=O)C1CCCO1 -> N#N.O=C=NC1CCCO1 | -59.2 ± 0.7 | 26.5 ± 0.7
[N-]=[N+]=NC(=O)C1CCCO1 -> O=C=C1CCCO1.[N-]=[N+]=N | 45.0 ± 0.7 | 69.6 ± 0.7
[N-]=[N+]=NC(=O)C1CCCO1 -> N=NN1C(=O)[C@@H]2OCC[C@@H]21 | 17.4 ± 0.7 | 81.6 ± 0.7
[N-]=[N+]=NC(=O)C1CCCO1 -> O=C1N=NN2CCCOC12 | 5.0 ± 0.7 | 89.3 ± 0.7
COP(=O)(OC)[C@@H]1C[C@@H](CN)CO1 -> COP(O)OC.NCC1C=COC1 | 39.0 ± 0.9 | 65.2 ± 0.9
COP(=O)(OC)[C@@H]1C[C@@H](CN)CO1 -> COP1(O)(OC)C2CC(CN)C1O2 | 54.5 ± 0.9 | 79.0 ± 0.9
COP(=O)(OC)[C@@H]1C[C@@H](CN)CO1 -> C=N.COP(=O)(OC)C1CCCO1 | 20.5 ± 0.9 | 104.8 ± 0.9
C=C1C=NC=CC1 -> C=C1C=CC=NC1 | -1.1 ± 0.5 | 49.1 ± 0.5
C=C1C=NC=CC1 -> C1=N[C@@H]2C[C@@]23C[C@@H]13 | 42.0 ± 0.5 | 61.4 ± 0.5
C=C1C=NC=CC1 -> C1=C[C@@H]2C[C@@H]2N=C1 | 4.2 ± 0.5 | 64.4 ± 0.6
C=C1C=NC=CC1 -> C1=NC=C2CC1C2 | 68.1 ± 0.5 | 72.6 ± 0.5
C=C1C=NC=CC1 -> C=C1C=C[C@@H]2N[C@H]12 | 15.0 ± 0.5 | 85.0 ± 0.5
C=C1C=NC=CC1 -> C1=C[C@@H]2C[C@@H]2C=N1 | 5.0 ± 0.5 | 111.8 ± 2.1
CC(Br)CCP.FC1ONC1=S -> C[C@@H](Br)CCP[C@]1([C@@H](O)F)NS1 | -53.5 ± 0.8 | 58.8 ± 0.8
NN/C(F)=C\S -> N.N=C(F)C=S | -14.1 ± 0.4 | 33.0 ± 0.5
NN/C(F)=C\S -> N/N=C(\F)CS | -12.4 ± 0.4 | 58.5 ± 0.4
NN/C(F)=C\S -> F.NN=C=CS | 19.9 ± 0.5 | 60.9 ± 0.5
C[C@@H]1C[C@@H]1CSCN -> C=N.C[C@@H]1C[C@@H]1CS | 21.4 ± 0.6 | 50.8 ± 0.6
C[C@@H]1C[C@@H]1CSCN -> CN.C[C@@H]1C[C@@H]1C=S | 19.7 ± 0.6 | 61.6 ± 0.6
C[C@@H]1C[C@@H]1CSCN -> C[C@@H]1C[C@@H]1C.NC=S | 3.8 ± 0.6 | 72.5 ± 2.1
C[C@@H]1C[C@@H]1CSCN -> C=CC(C)CSCN | -5.8 ± 0.6 | 77.2 ± 0.6